Calculated reactions, lowest barriers found (gas phase, electronic energies; reactants and products apart; closed-shell steps only; from a machine-learned potential)

CN1C(=S)[C@@H](N=O)C=C[Si@@H]1[SiH3]
  Cn1c(=S)ccc[si]1[SiH3].N=O   barrier 38 ± 2 kcal/mol, ΔE 26 ± 1 kcal/mol
  CN1C(=S)/C(=N\O)C=C[SiH]1[SiH3]   barrier 41 ± 1 kcal/mol, ΔE -20 ± 1 kcal/mol

* * *

CC(=O)CCC#CN
  C/C(O)=C/CC=C=N   barrier 66 ± 1 kcal/mol, ΔE -1 ± 1 kcal/mol
  C=C(O)CCC#CN   barrier 69 ± 1 kcal/mol, ΔE 12 ± 1 kcal/mol
  C/C(O)=C/CC#CN   barrier 72 ± 1 kcal/mol, ΔE 12 ± 1 kcal/mol
  CC1(O)CC=C=C1N   barrier 77 ± 1 kcal/mol, ΔE 23 ± 1 kcal/mol

* * *

CC#CCC#CBr
  C=C=C1C/C1=C\Br   barrier 51 ± 1 kcal/mol, ΔE 6 ± 1 kcal/mol
  CC1=CC1C#CBr   barrier 74 ± 1 kcal/mol, ΔE 16 ± 1 kcal/mol

* * *

NC1=CCC(OF)=NO1
  [NH2+]=C1ON=C([O-])CC1F   barrier 17 ± 2 kcal/mol, ΔE -71 ± 1 kcal/mol
  C=CC(N)=O.N#COF   barrier 27 ± 1 kcal/mol, ΔE -12 ± 1 kcal/mol

* * *

CC(=C=C=CO)OC(Br)C=N
  CC#C/C=C/O.N=CC(=O)Br   barrier 43 ± 1 kcal/mol, ΔE -9 ± 1 kcal/mol
  C=C1O[C@@H](Br)[C@H](N)C1=C=CO   barrier 50 ± 1 kcal/mol, ΔE -22 ± 1 kcal/mol
  C[C@@H]1C#C[C@@H](O)C(=N)[C@@H](Br)O1   barrier 71 ± 1 kcal/mol, ΔE 1 ± 1 kcal/mol

* * *

CCOSC#N.NBC#CF
  CCO/[S+]=C1\N=[B-](N)C=C1F   barrier 49 ± 1 kcal/mol, ΔE -71 ± 1 kcal/mol
  CC.N#CS(=O)B(N)C#CF   barrier 57 ± 1 kcal/mol, ΔE -7 ± 1 kcal/mol